Calculated reactions, lowest barriers found (electronic energies, gas phase; products apart)

# C[C@H]1C[C@]1(N)[C@H](C)Cl

| product | barrier (kcal/mol) | reaction energy (kcal/mol) | kind |
|---|---|---|---|
| C=C[C@@]1(N)C[C@@H]1C.Cl | 50 ± 1 | 23 ± 1 | loss of hydrogen chloride |
| CCC/C(N)=C(\C)Cl | 68 ± 2 | -9 ± 1 |  |
| C/C(Cl)=C(/N)C(C)C | 70 ± 2 | -9 ± 1 |  |
| C[C@H]1[CH-][C@]1([NH3+])[C@H](C)Cl | 73 ± 1 | 70 ± 1 | [1,3] hydrogen shift |

# C#C/C=C(\C=C)SC

| product | barrier (kcal/mol) | reaction energy (kcal/mol) | kind |
|---|---|---|---|
| CSC1=CCC=C=C1 | 38 ± 1 | 11 ± 1 | ring closure (ring of 6) |

# CCC#CC(N)N=O

| product | barrier (kcal/mol) | reaction energy (kcal/mol) | kind |
|---|---|---|---|
| CCc1cc(N)no1 | 40 ± 1 | -66 ± 1 |  |
| CC=C=C1C(N)N1O | 52 ± 1 | 16 ± 1 |  |
| CCC#C/C(N)=N\O | 62 ± 1 | -22 ± 1 | [1,3] hydrogen shift |